Computed reactions and barriers (gas phase, electronic energies; products apart; closed-shell steps only)

NNC[N:1]1N(F)[O:4][O:3][CH2:2]1 → NNC/[N:1]=[N+](/F)[O-:4].[CH2:2]=[O:3] (retro-[3+2] cycloaddition): broken N1–C2, O3–O4; reaction energy -33 ± 1 kcal/mol; barrier 7 ± 1 kcal/mol

NNCN1C[O:1][O:2]N1F → NNCN(C[O-:1])[N+](F)=[O:2] (ring opening): broken O1–O2; reaction energy 14 ± 2 kcal/mol; barrier 16 ± 2 kcal/mol

NNC[N:1]1[CH2:2][O:3][O:4][N:5]1F → F[N:5]=[O:4].NNC[NH:1][CH:2]=[O:3] (fragmentation): broken N1–N5, C2–H6, O3–O4; formed N1–H6; reaction energy -88 ± 1 kcal/mol; barrier 22 ± 2 kcal/mol

---

CC(O)[S:3][NH:2][CH3:1] → CC(O)[SH:3].[CH2:1]=[NH:2] (fragmentation): broken C1–H4, N2–S3; formed S3–H4; reaction energy 12 ± 1 kcal/mol; barrier 66 ± 2 kcal/mol

CN[S:1][CH:2](O)[CH3:3] → CN[SH:1].O[CH:2]=[CH2:3] (fragmentation): broken S1–C2, C3–H4; formed S1–H4; reaction energy 26 ± 1 kcal/mol; barrier 68 ± 1 kcal/mol

CNS[CH:1]([CH3:2])[OH:3] → CNS[CH:1]=[CH2:2].[OH2:3] (loss of water): broken C1–O3, C2–H4; formed O3–H4; reaction energy 17 ± 1 kcal/mol; barrier 70 ± 1 kcal/mol

CNS[CH:1]([CH3:2])[OH:3] → CNS[CH:1]=[O:3].[CH4:2] (loss of methane): broken C1–C2, O3–H4; formed C2–H4; reaction energy 6 ± 1 kcal/mol; barrier 90 ± 1 kcal/mol

---

CO[CH:1](C[SiH3])[C:2](C)(C)[O:3]C → CO[C:1](C[SiH3])=[C:2](C)C.C[OH:3] (loss of methanol): broken C1–H4, C2–O3; formed O3–H4; reaction energy 17 ± 1 kcal/mol; barrier 74 ± 1 kcal/mol

COC(C[SiH3:1])C(C)(C)[O:2][CH3:3] → COC1C[SiH2:1][O:2]C1(C)C.[CH4:3] (loss of methane): broken Si1–H4, O2–C3; formed Si1–O2, C3–H4; reaction energy -39 ± 1 kcal/mol; barrier 76 ± 1 kcal/mol

COC(C[SiH3:1])[C:2](C)(C)[O:3]C → COC(C[SiH2:1][O:3]C)[CH:2](C)C (rearrangement): broken Si1–H4, C2–O3; formed Si1–O3, C2–H4; reaction energy -35 ± 1 kcal/mol; barrier 76 ± 1 kcal/mol

COC(C)(C)[CH:3](C[SiH3])[O:2][CH3:1] → COC(C)(C)[CH2:3]C[SiH3].[CH2:1]=[O:2] (loss of formaldehyde): broken C1–H4, O2–C3; formed C3–H4; reaction energy 12 ± 1 kcal/mol; barrier 90 ± 2 kcal/mol

CO[CH:1](C[SiH3])[C:2](C)(C)[O:3]C → CO[C:1](C[SiH3])([CH:2](C)C)[O:3]C (rearrangement): broken C1–H4, C2–O3; formed C1–O3, C2–H4; reaction energy -2 ± 1 kcal/mol; barrier 96 ± 1 kcal/mol

COC(C)(C(C[SiH3])[O:2][CH3:1])[CH3:3] → CO[C@](C)([C@@H](C[SiH3])[OH:2])[CH2:3][CH3:1] (rearrangement): broken C1–O2, C3–H4; formed C1–C3, O2–H4; reaction energy -10 ± 1 kcal/mol; barrier 115 ± 2 kcal/mol

---

C=[C:1](/N=C(/Cl)[OH:3])[OH:2] → C=[C:1]=NC(Cl)=[O:3].[OH2:2] (loss of water): broken C1–O2, O3–H4; formed O2–H4; reaction energy 17 ± 1 kcal/mol; barrier 27 ± 1 kcal/mol